Calculated relative energies of isomers, kcal/mol (electronic energies, gas phase; best shapes found; ±0.6 kcal/mol)

| isomer | energy |
|---|---|
| C/N=C(\Cl)C(C)C(C)=C=O | 0 |
| C=CC(C)(C=O)/C(Cl)=N/C | 4 |
| C=N[C@@]1(Cl)[C@@H](C)[C@@]1(C)C=O | 11 |

| isomer | energy |
|---|---|
| CC1=POCC1F | 0 |
| F[C@@H]1COP2C[C@H]12 | 5 |
| C=C(P=O)C(C)F | 6 |
| FCC1=CCOP1 | 10 |
| C=C1POCC1F | 11 |
| F[C@@]12C[C@@H]1COP2 | 19 |
| CC(=P)C(F)C=O | 26 |

| isomer | energy |
|---|---|
| CS[C@@H]1CCC[C@@H]1O | 0 |
| CCCC(C=O)SC | 4 |
| CCC/C(=C\O)SC | 12 |
| CCC[C-]1C(O)[S+]1C | 62 |

| isomer | energy |
|---|---|
| CC(=O)/C(Br)=C(\C)N | 0 |
| CC1(C)NC(=O)C1Br | 0 |
| CC(C)(N)C(Br)=C=O | 20 |
| CC1(C)NC1(Br)C=O | 24 |

| isomer | energy |
|---|---|
| CC[Si](C)(O)CSNC | 0 |
| CCS[Si](C)(CO)NC | 2 |
| CC[Si](CO)(NC)SC | 5 |
| CC[Si](C)(CO)SNC | 27 |
| CC[Si](C)(CO)[NH+](C)[S-] | 36 |

| isomer | energy |
|---|---|
| O=C/C=C/C(O)C(F)F | 0 |
| O/C=C\C=C(\O)C(F)F | 4 |
| O=CC[C@@H]1O[C@H]1C(F)F | 13 |
| O=CC[C@@H]1O[C@@H]1C(F)F | 14 |
| O/C=C\[C@@H]1O[C@@H]1C(F)F | 16 |
| O/C=C\[C@@H]1[C@H](O)C1(F)F | 22 |
| OC=C=CC(O)C(F)F | 23 |
| O/C=C\[C@@H]1[C@@H](O)C1(F)F | 24 |
| O[C@@H](C(F)F)[C@@H]1C=CO1 | 24 |